[R]CC(=O)Cl with isoprene ([4+2] cycloaddition): calculated barriers against R (gas phase, no zero-point energy; relative to separate molecules; lowest routes found; from a machine-learned potential, ±0.04 eV)

R = methoxymethyl: C=CC(=C)C.COCCC(=O)Cl → COCCC1(Cl)CC=C(C)CO1

| R | barrier (eV) | reaction energy (eV) |
|---|---|---|
| cyano | 1.17 | -1.06 |
| trifluoromethoxy | 1.19 | -1.01 |
| trifluoromethyl | 1.29 | -0.90 |
| H | 1.34 | -0.84 |
| 2-furyl | 1.36 | -0.93 |
| methoxymethyl | 1.40 | -0.79 |
| cyclobutyl | 1.44 | -0.78 |